Loss of ethylene, calculated reaction energy (gas phase, electronic energies; products apart; closed-shell steps only)

(reaction energy; kJ/mol)
CCOC(=O)COCO | C=C.O=C(O)COCO | 79 ± 2
CCN(CO)C(O)=C=N | C=C.N=C/C(O)=N\CO | -22 ± 3
CCN1C=C1C | C=C.CC1C=N1 | -25 ± 2
C=NC(O)(CC)C(=C)C | C=C.C=C(C)/C(O)=N/C | 64 ± 3
CCCOCC | C=C.CCCO | 81 ± 1
CCO/C(F)=N/CN | C=C.NCNC(=O)F | -12 ± 2
CCO[C@@H]1OC[C@@]12COCO2 | C=C.O[C@@H]1OC[C@@]12COCO2 | 64 ± 2
CCOC(=S)C(=O)Cl | C=C.O=C(Cl)C(O)=S | 81 ± 2
C=COC(C)SSCC | C=C.CCSSC(C)=O | 3 ± 3
CCC/C(=N/CC)C1CC1 | C=C.C=C(NCC)C1CC1 | 115 ± 3
C=CC(C)NCC | C=C.C=CC(C)N | 86 ± 2
C=CC(C)(O)/C(O)=C/N | C=C.CC(=O)/C(O)=C/N | 11 ± 3